Calculated reactions and barriers (electronic energies, gas phase; relative to separate molecules; from a machine-learned potential, ±4 kJ/mol)

O=CCS[C:4]#[CH:3].O=[C:1]=C(Cl)C=[O:2] → O=CCS[c:4]1[c:1](=O)c(Cl)c[o:2][cH:3]1 ([4+2] cycloaddition): formed C1-C4, O2-C3; barrier 80 kJ/mol; ΔE -270 kJ/mol